Calculated reaction energies (gas phase, electronic energies; reactants and products apart)

{"reactant": "CC[BH-]1O[OH+]1.FC(CS)N=S", "reactions_kj_mol": [{"product": "CCB1OO1.FC(CS)NS", "reaction_energy": -249, "error": 9}, {"product": "CC[BH-]1O[O+]1SNC(F)CS", "reaction_energy": -135, "error": 9, "type": "addition"}]}
{"reactant": "CN(CP(O)CN)C1=CSN1", "reactions_kj_mol": [{"product": "CN(CP(O)CN)C(=N)C=S", "reaction_energy": -97, "error": 3, "type": "ring opening"}]}